Isomers by computed energy, kcal/mol (electronic energies, gas phase; best shapes found)

| isomer | energy |
|---|---|
| SNC1=NCN=C1 | 0.0 |
| C=NCN(S)C#N | 24.5 ± 0.5 |
| C=NCN=C=NS | 29.8 ± 0.5 |
| C=NCNC#[N+][S-] | 38.7 ± 0.5 |
| [S-][N+]1=C=NCNC1 | 54.1 ± 2.1 |

| isomer | energy |
|---|---|
| CC(=O)NC(=C=C=S)C=O | 0.0 |
| CC(=O)NC(=S)C#CC=O | 6.8 ± 0.7 |
| C=C(NO)C(=C=C=S)C=O | 63.8 ± 0.7 |
| CC1(C(=C=C=S)C=O)NO1 | 69.5 ± 0.7 |

| isomer | energy |
|---|---|
| C=C(C=S)NCC | 0.0 |
| CC/N=C(/C)C=S | 4.1 ± 0.5 |
| CCNC1=CSC1 | 9.0 ± 0.5 |
| CCN[C@@]12C[C@@H]1S2 | 31.5 ± 0.5 |

| isomer | energy |
|---|---|
| C[C@@H](SS)[C@](F)(Br)CS | 0.0 |
| C[C@@H](SS)[C@@H](S)[C@H](F)Br | 1.0 ± 0.6 |
| C[C@H](S)[C@](Br)(CF)SS | 2.9 ± 0.6 |
| C[C@@H](SS)[C@@](S)(Br)CF | 3.1 ± 0.6 |